Loss of formaldehyde: 6 computed examples (gas phase, no zero-point energy; products apart; closed-shell steps only; ±0.02 eV)

(barrier, reaction energy; eV)
CC/C=C(/CCO)OC>>C=C(CCC)OC.C=O  1.68  0.70
C/C(C#N)=C/C(C)CO>>C/C=C\C(C)C#N.C=O  2.23  1.06
CC=C=C(S)OC>>C=O.CCC#CS  2.25  0.49
COCSC(CCl)OC>>C=O.COC(CCl)SC  3.66  0.39
C=CC(C)(N)OCC>>C=O.CC/C=C(/C)N  3.73  0.54
CC/C=C(/CCO)OC>>C=O.CC/C=C(/C)OC  4.03  0.84